Calculated reactions, lowest barriers found (gas phase, no zero-point energy; relative to the pair in contact; products in contact; closed-shell steps only; machine-learned potential)

C#Cc1ccccn1.[OH-]
  C#Cc1c[c-]ccn1.O   barrier 2.7 ± 0.7 kcal/mol, ΔE -0.1 ± 0.7 kcal/mol
  C#CC1=CC=C=C[N-]1.O   barrier 4.0 ± 0.7 kcal/mol, ΔE 1.3 ± 0.6 kcal/mol
  C#CC1=C=CC=C[N-]1.O   barrier 5.0 ± 0.6 kcal/mol, ΔE 1.1 ± 0.6 kcal/mol
  OC=C=C1C=CC=C[N-]1   barrier 11.2 ± 0.6 kcal/mol, ΔE -15.3 ± 0.6 kcal/mol


[Cl-].c1ccc(-c2ccncc2)nc1
  Cl.N#C/C=C\C=C=C1C=C[N-]C=C1   barrier 97.1 ± 1.0 kcal/mol, ΔE 73.3 ± 0.9 kcal/mol
  N=C1C=CC(c2ccccn2)=C1.[Cl-]   barrier 115.0 ± 2.2 kcal/mol, ΔE 20.9 ± 0.9 kcal/mol
  C1=C/C(=C/c2ccncc2)N=C1.[Cl-]   barrier 115.9 ± 2.2 kcal/mol, ΔE 19.5 ± 0.9 kcal/mol


C=C[O-].FC(F)(F)c1ccccn1
  C=COC1C=C[N-]C(C(F)(F)F)=C1   barrier 13.7 ± 0.9 kcal/mol, ΔE 13.3 ± 0.9 kcal/mol
  C=COC1(C(F)(F)F)C=CC=C[N-]1   barrier 18.3 ± 0.9 kcal/mol, ΔE 14.4 ± 0.9 kcal/mol
  O=CCN1C=C[CH-]C=C1C(F)(F)F   barrier 35.3 ± 0.9 kcal/mol, ΔE 26.0 ± 0.9 kcal/mol


O=N[O-].c1ccncc1
  [O-]N(O)c1ccncc1   barrier 55.6 ± 0.7 kcal/mol, ΔE 20.3 ± 0.6 kcal/mol
  [O-]/C=C/C1C=NC=NO1   barrier 57.8 ± 0.7 kcal/mol, ΔE 15.6 ± 0.7 kcal/mol
  C=C1C=CC=N1.O=N[O-]   barrier 113.0 ± 2.1 kcal/mol, ΔE 24.3 ± 0.7 kcal/mol
  C#[N+][CH-]C=C=C.O=N[O-]   barrier 121.4 ± 0.6 kcal/mol, ΔE 95.5 ± 0.6 kcal/mol
  C=C1C=CN=C1.O=N[O-]   barrier 133.4 ± 0.6 kcal/mol, ΔE 28.2 ± 0.7 kcal/mol


CC(=O)Oc1ccccn1.C[S-]
  CSC(C)([O-])Oc1ccccn1   barrier 4.7 ± 0.9 kcal/mol, ΔE 0.8 ± 0.9 kcal/mol
  CSC1(OC(C)=O)C=CC=C[N-]1   barrier 20.1 ± 0.9 kcal/mol, ΔE 19.6 ± 0.9 kcal/mol
  [CH-]=C(/N=C\C=C\SC)OC(C)=O   barrier 87.0 ± 0.8 kcal/mol, ΔE 77.4 ± 0.8 kcal/mol


O=P([O-])(O)O.c1ccncc1
  O=P([O-])(O)OC1C=CN=CC1   barrier 44.5 ± 0.8 kcal/mol, ΔE 26.5 ± 0.8 kcal/mol


NC(=O)c1ccccn1.[O-]O
  NC(=O)C1=CC=C=C[N-]1.OO   barrier 6.7 ± 0.8 kcal/mol, ΔE 4.5 ± 0.8 kcal/mol
  NC(=O)C1=CCC(O[O-])C=N1   barrier 50.6 ± 0.8 kcal/mol, ΔE 16.0 ± 0.8 kcal/mol


N#CC(=N)[O-].OO
  [N+]=C(O)C(=N)[O-].[OH-]   barrier 50.9 ± 0.5 kcal/mol, ΔE 30.1 ± 2.1 kcal/mol


[O-]O.c1ccc(Oc2ccccn2)cc1
  C1=CC=C[N-]C=1Oc1ccccc1.OO   barrier 5.1 ± 1.1 kcal/mol, ΔE 2.3 ± 1.1 kcal/mol


NC(=O)c1ccccn1.O=[N+]=O
  NC(=O)[C@@]12C=C[C@@H](C=N1)O[N+]2=O   barrier 39.4 ± 0.8 kcal/mol, ΔE 16.6 ± 0.9 kcal/mol


CCc1ccccn1.[Cl-]
  CC1(CCl)C=CC=C[N-]1   barrier 108.7 ± 2.1 kcal/mol, ΔE 54.1 ± 0.6 kcal/mol
  CC/C=C1/C=CC=N1.[Cl-]   barrier 122.6 ± 2.1 kcal/mol, ΔE 24.7 ± 0.6 kcal/mol


CSc1ccccn1.[Cl-]
  CCl.[S-]c1ccccn1   barrier 25.8 ± 0.6 kcal/mol, ΔE 13.0 ± 0.6 kcal/mol
  CS/C=C1/C=CC=N1.[Cl-]   barrier 115.4 ± 2.1 kcal/mol, ΔE 16.3 ± 0.6 kcal/mol
  [CH]/N=C(/C=C=C)SC.[Cl-]   barrier 127.9 ± 0.7 kcal/mol, ΔE 93.5 ± 0.6 kcal/mol
  C=C1C=NC(SC)=C1.[Cl-]   barrier 137.8 ± 0.6 kcal/mol, ΔE 23.1 ± 0.7 kcal/mol